Calculated relative energies of isomers, kJ/mol (electronic energies, gas phase; best shapes found; machine-learned potential, ±2 kJ/mol)

| isomer | energy |
|---|---|
| C=CC1=NCCO1 | 0 |
| C=CC(=O)/N=C\C | 9 |
| C/C=C1\N=CCO1 | 18 |
| CC=C=NCC=O | 99 |
| C=C=C1NCCO1 | 140 |
| C1=C2OCCN2C1 | 163 |

---

| isomer | energy |
|---|---|
| CC1=N[OH+]CC1O | 0 |
| C/C(=[NH+]/O)C1CO1 | 4 |
| C/C(=N/O)C1C[OH+]1 | 71 |
| C/C(=C/CO)N=[OH+] | 75 |
| C[C@H](N=[OH+])[C@H]1CO1 | 224 |

---

| isomer | energy |
|---|---|
| N[Si@H]1C(O)=CO[C@H]1S | 0 |
| O[C@H]1[SiH2][C@H]2O[C@@H]1NS2 | 123 |
| NSC1OCC(=O)[SiH2]1 | 135 |
| NSC1OC=C(O)[SiH2]1 | 148 |
| NS[C@H]1O[C@H](C=O)[SiH2]1 | 181 |
| NSC1[OH+]C=C(O)[SiH-]1 | 391 |

---

| isomer | energy |
|---|---|
| CCCC(C)(C)N(O)C(=O)Cl | 0 |
| CCCC(C)(C)O/C(Cl)=N/O | 56 |
| CCCC(C)(C)N(C=O)OCl | 167 |

---

| isomer | energy |
|---|---|
| FC1=NOCC=C1 | 0 |
| O/C=C\C1N=C1F | 17 |
| FC1=NO[C@H]2C[C@@H]12 | 37 |
| FC1=CC=CON1 | 41 |
| C=C/C=C(/F)N=O | 89 |

---

| isomer | energy |
|---|---|
| C=C(Br)C=C=S | 0 |
| C=C(Br)C#CS | 64 |
| C=C=C=C(S)Br | 97 |

---

| isomer | energy |
|---|---|
| C=NC(=O)/C(=C/C)CO | 0 |
| C=NC(=O)/C(=C\C)CO | 10 |
| C/N=C1/OCC=C1CO | 15 |
| C=CC1(CO)C(=O)N1C | 112 |

---

| isomer | energy |
|---|---|
| CC1=C(C)CNCC1 | 0 |
| C=NCC/C(C)=C\C | 72 |
| C=NCC(C)C(=C)C | 75 |
| C=NCC/C(C)=C/C | 75 |
| C=N[C@H]1[C@@H](C)C1(C)C | 90 |
| C=C(C)C1CN(C)C1 | 121 |

---

| isomer | energy |
|---|---|
| C=C(C)C(=S)CCl | 0 |
| S=C(CCl)C1CC1 | 28 |
| S/C(=C/Cl)C1CC1 | 53 |
| SC(CCl)=C1CC1 | 86 |
| SC1(CCl)[C@H]2C[C@@H]21 | 122 |

---

| isomer | energy |
|---|---|
| CCC1(Br)CSC(=N)O1 | 0 |
| CCC(S)(CBr)OC#N | 92 |
| CCC(Br)(CS)OC#N | 93 |